Computed activation energies (electronic energies, gas phase; ±0.6 kcal/mol)

CC#C/[N:1]=C(\Cl)[CH2:2][CH2:3][OH:4]>>CC#C[NH:1]C(Cl)=[CH2:2].[CH2:3]=[O:4]
broken C2-C3, O4-H5; formed N1-H5
barrier 43 kcal/mol

CC#C/N=[C:1](/CC[OH:3])[Cl:2]>>CC#C/N=[C:1]1/CC[O:3]1.[ClH:2]
broken C1-Cl2, O3-H4; formed C1-O3, Cl2-H4
barrier 46 kcal/mol

C[C:1]#C/N=[C:2](\Cl)C[CH2:3]O>>C[CH:1]=C=N[C@@:2]1(Cl)C[C@@H:3]1O
broken C3-H4; formed C1-H4, C2-C3
barrier 84 kcal/mol

CC#C/N=C(\Cl)[CH2:1][CH2:2][OH:3]>>CC#C/N=C(\Cl)[CH3:1].[CH2:2]=[O:3]
broken C1-C2, O3-H4; formed C1-H4
barrier 99 kcal/mol